Easiest reactions found, calculated (electronic energies, gas phase; reactants and products apart; machine-learned potential, ±3 kJ/mol)

From C/C(Cl)=C1\S[C@H](P)O[C@@H]1C
* C/C(Cl)=C(\SC=P)C(C)O, activation energy 219 kJ/mol, ΔE 34 kJ/mol
* C[C@@H](Cl)P[C@@H]1O[C@H](C)[C]S1, activation energy 444 kJ/mol, ΔE 161 kJ/mol

* * *

From C#C[C@](C)(S)[C@@H](C)Cl
* C#C[C@@](C)(Cl)[C@H](C)S, activation energy 200 kJ/mol, ΔE 0 kJ/mol
* CC(=C=CS)C(C)Cl, activation energy 220 kJ/mol, ΔE -21 kJ/mol
* C=C=C(C)S.C=CCl, activation energy 262 kJ/mol, ΔE 101 kJ/mol
* C=C1S[C@]1(C)[C@@H](C)Cl, activation energy 262 kJ/mol, ΔE -63 kJ/mol

* * *

From BO.FC(F)(F)C1C=CCC1
* OB[C@H]1CCC[C@@H]1C(F)(F)F, activation energy 50 kJ/mol, ΔE -133 kJ/mol
* OB[C@H]1CC[C@H](C(F)(F)F)C1, activation energy 61 kJ/mol, ΔE -131 kJ/mol
* OB[C@H]1C=C[C@@H](C(F)(F)F)C1.[H][H], activation energy 177 kJ/mol, ΔE 12 kJ/mol
* BO[C@H]1CCC[C@@H]1C(F)(F)F, activation energy 238 kJ/mol, ΔE -58 kJ/mol